Calculated reactions (gas phase, electronic energies; relative to separate molecules; from a machine-learned potential)

Reactant: CC=C1OCO1.C[Si]1(C)CC1
Product: CC1CC[Si](C)(C)C12OCO2
Barrier: 46 ± 2 kcal/mol

Reactant: CC=C1OCO1.C[Si]1(C)CC1
Product: C/C=C1\CC[Si](C)(C)OCO1
Barrier: 48 ± 1 kcal/mol

---

Reactant: N/C([O-])=C/c1ccncc1
Product: [NH-]/C(O)=C/c1ccncc1
Barrier: 39 ± 1 kcal/mol

Reactant: N/C([O-])=C/c1ccncc1
Product: N=C([O-])Cc1ccncc1
Barrier: 47 ± 1 kcal/mol

Reactant: N/C([O-])=C/c1ccncc1
Product: N.[O-]C#Cc1ccncc1
Barrier: 66 ± 1 kcal/mol

---

Reactant: C=C(C)CN1CC1
Product: C=C(C)C[N+](=C)[CH2-]
Barrier: 47 ± 1 kcal/mol

Reactant: C=C(C)CN1CC1
Product: C1=NC1.C=C(C)C
Barrier: 59 ± 1 kcal/mol

Reactant: C=C(C)CN1CC1
Product: C=C(C)C[NH+]1[CH-]C1
Barrier: 68 ± 1 kcal/mol

Reactant: C=C(C)CN1CC1
Product: CC1(C)CN2CC21
Barrier: 98 ± 1 kcal/mol

---

Reactant: C[C@@H](F)S[C@H](C)O
Product: CC(F)S.CC=O
Barrier: 48 ± 1 kcal/mol

---

Reactant: C=CC(=C=S)NC(C)(C)O
Product: C=CC1=C(S)OC(C)(C)N1
Barrier: 29 ± 1 kcal/mol

Reactant: C=CC(=C=S)NC(C)(C)O
Product: CC(C)(O)NC1=CCC1=S
Barrier: 30 ± 1 kcal/mol

Reactant: C=CC(=C=S)NC(C)(C)O
Product: C=CC(N)=C=S.CC(C)=O
Barrier: 47 ± 1 kcal/mol

Reactant: C=CC(=C=S)NC(C)(C)O
Product: CC1OC(C)(C)NC1=C=S
Barrier: 57 ± 1 kcal/mol

Reactant: C=CC(=C=S)NC(C)(C)O
Product: C/C=C(/C#[S+])[N-]C(C)(C)O
Barrier: 58 ± 1 kcal/mol

Reactant: C=CC(=C=S)NC(C)(C)O
Product: C=C/C(C=S)=N\C(C)(C)O
Barrier: 60 ± 2 kcal/mol

Reactant: C=CC(=C=S)NC(C)(C)O
Product: CC1(C)NC(=C=S)CCO1
Barrier: 72 ± 1 kcal/mol

---

Reactant: C=C/C=N\C(C)(C=O)CSC
Product: CSC[C@]1(C)N=C[C@H](C)C1=O
Barrier: 54 ± 1 kcal/mol

Reactant: C=C/C=N\C(C)(C=O)CSC
Product: C=C=CN1[C@H](O)[C@]1(C)CSC
Barrier: 55 ± 1 kcal/mol

Reactant: C=C/C=N\C(C)(C=O)CSC
Product: CS/C=C(C)\N=C/[C@H]1C[C@@H]1O
Barrier: 67 ± 1 kcal/mol

Reactant: C=C/C=N\C(C)(C=O)CSC
Product: C=C=C/N=C(\C)CSC.C=O
Barrier: 73 ± 1 kcal/mol

Reactant: C=C/C=N\C(C)(C=O)CSC
Product: C=C/C=N\C(=C)CSC.C=O
Barrier: 76 ± 1 kcal/mol

Reactant: C=C/C=N\C(C)(C=O)CSC
Product: CS[C@H]1[C@H](C)C=N[C@]1(C)C=O
Barrier: 85 ± 1 kcal/mol